Easiest reactions found, calculated (gas phase, electronic energies; relative to separate molecules; products apart, ions in contact; closed-shell steps only)

C/N=C\OP.C1=C[C@H]2C[C@@H]1S2

| product | barrier (kcal/mol) | reaction energy (kcal/mol) | kind |
|---|---|---|---|
| C=N[C@@H](OP)[C@H]1C[C@H]2C[C@@H]1S2 | 30 ± 1 | -35 ± 1 | addition |
| C=N[C@@H](OP)[C@H]1C[C@@H]2C[C@H]1S2 | 36 ± 1 | -36 ± 1 | addition |


C[C@H](/C=C\O)C(=O)[C@@H](C)PN

| product | barrier (kcal/mol) | reaction energy (kcal/mol) | kind |
|---|---|---|---|
| C[C@@H]1C(=O)[C@H](C)[C@H](CO)P1N | 45 ± 1 | -17 ± 1 |  |
| C[C@H](CC=O)C(=O)[C@@H](C)PN | 67 ± 1 | -10 ± 1 | [1,3] hydrogen shift |
| C.CC(PN)C(=O)/C=C/C=O | 71 ± 1 | 15 ± 1 | loss of methane |
| C/C=C/CO.CC(=C=O)PN | 73 ± 1 | 30 ± 1 |  |
| CC1C=COC1=O.CCPN | 76 ± 1 | 3 ± 1 |  |


C/N=N/C(=C\N)ON

| product | barrier (kcal/mol) | reaction energy (kcal/mol) | kind |
|---|---|---|---|
| CN/N=C(\C=N)ON | 10 ± 1 | -4 ± 1 | [1,5] hydrogen shift |
| CN1N=C(ON)C1N | 41 ± 1 | 6 ± 1 | ring closure (ring of 4) |


CCC(N)CBr

| product | barrier (kcal/mol) | reaction energy (kcal/mol) | kind |
|---|---|---|---|
| CCCC=[NH2+].[Br-] | 57 ± 1 | 8 ± 1 | loss of bromide |
| Br.C=C(N)CC | 60 ± 1 | 16 ± 1 | loss of hydrogen bromide |
| CCC([NH3+])[CH-]Br | 67 ± 1 | 61 ± 1 | [1,3] hydrogen shift |
| C/C=C/CBr.N | 79 ± 1 | 16 ± 1 | loss of ammonia |
| C/C=C\CBr.N | 79 ± 1 | 17 ± 1 | loss of ammonia |
| CBr.CCC=N | 85 ± 2 | 20 ± 1 | loss of bromomethane |
| Br.NC1CCC1 | 85 ± 1 | 26 ± 1 | loss of hydrogen bromide |
| CC.N=CCBr | 105 ± 1 | 21 ± 1 | loss of ethane |


BrC/C=C/CBr.C[C@H]1O[C@@H](C)O1

| product | barrier (kcal/mol) | reaction energy (kcal/mol) | kind |
|---|---|---|---|
| C[C@H]1O[C@@H](C[C@@H](CBr)CCBr)O1 | 88 ± 1 | -23 ± 1 | addition |


NC1C=CC(=[N+]([O-])[O-])O1

| product | barrier (kcal/mol) | reaction energy (kcal/mol) | kind |
|---|---|---|---|
| NC1C=C[C]O1.O=N[O-] | 38 ± 1 | 27 ± 1 | dissociation |